Loss of propene, calculated (electronic energies, gas phase; products apart; closed-shell steps only)

barrier, reaction energy in kcal/mol
CC(C)N=C=C=NC(C)F>>C=CC.CC(F)/N=C/C#N  27.3 ± 0.7  -19.0 ± 0.7
CC(C)N=C=C=NC(C)F>>C=CC.CC(F)/N=C\C#N  30.2 ± 0.8  -16.1 ± 0.7
CCC=C=NC(C)C>>C=CC.CCCC#N  38.4 ± 0.6  -5.2 ± 0.6
C/N=C(\N=S)C(C)C>>C=CC.CN=C=NS  40.4 ± 2.1  10.1 ± 2.1
C=C(C)O/C(N)=N\C>>C=CC.C=NC(N)=O  61.0 ± 0.6  1.2 ± 0.6
C=CCC(C)(Br)OC=O>>C=C(Br)OC=O.C=CC  67.1 ± 0.6  30.8 ± 0.6